Loss of methane, calculated (gas phase, electronic energies; products apart; closed-shell steps only; from a machine-learned potential)

reaction energy, barrier in kcal/mol
- CC(=O)NC(=S)Cc1ccco1 → C.O=C=NC(=S)Cc1ccco1: 19.3 ± 0.8, 87.3 ± 0.8
- CC(=O)CCC(=S)NC(C)=O → C.CC(=O)CCC(=S)N=C=O: 20.6 ± 0.8, 89.7 ± 0.8
- COCCC(F)=S → C.O=CCC(F)=S: 1.8 ± 0.5, 89.8 ± 2.1
- COCCC(=S)C(C)=O → C.CC(=O)C(=S)CC=O: -0.3 ± 0.6, 89.9 ± 2.1
- CC(=S)CCO → C.S=C1CCO1: 18.1 ± 0.4, 96.7 ± 0.4
- CC1=C(C)P(C)CCC1 → C.CC1=C(C)P=CCC1: 23.4 ± 0.6, 97.0 ± 0.7